CC(=O)OC(=O)CS with 13 partners: lowest calculated barriers found (gas phase, no zero-point energy; relative to separate molecules; products apart, ions in contact; closed-shell steps only; ±0.8 kcal/mol)

- methylamine → CNC(C)(O)OC(=O)CS (barrier 28.4 kcal/mol, reaction energy -11.1 kcal/mol)
- dimethylamine → CC(=O)OC(O)(CS)N(C)C (barrier 26.3 kcal/mol, reaction energy -11.3 kcal/mol)
- hydrogen bromide → CC(=O)O.O=C(Br)CS (barrier 8.7 kcal/mol, reaction energy -3.1 kcal/mol)
- pyridine → CC(=O)OC(O)(CS)[n+]1[c-]cccc1 (barrier 29.2 kcal/mol, reaction energy 28.9 kcal/mol)
- formaldehyde oxide → CC(=O)OC1(CS)OCOO1 (barrier -7.8 kcal/mol, reaction energy -48.8 kcal/mol)
- boron trifluoride → CC1=[O+][B-](F)(F)OC(F)(CS)O1 (barrier 22.2 kcal/mol, reaction energy -5.8 kcal/mol)
- trimethylamine → CC1(O)C[N+]1(C)C.O=C([O-])CS (barrier 77.1 kcal/mol, reaction energy 33.8 kcal/mol)
- hydrogen chloride → CC(=O)OC(O)(Cl)CS (barrier 27.4 kcal/mol, reaction energy -5.6 kcal/mol)
- methyl vinyl ether → COC(CC(C)=O)OC(=O)CS (barrier 28.9 kcal/mol, reaction energy -20.6 kcal/mol)
- hydrogen cyanide → CC(=O)O/C(=C\S)OC=N (barrier 41.5 kcal/mol, reaction energy 12.0 kcal/mol)
- acetic acid → C=C(O)OC(C)(O)OC(=O)CS (barrier 40.7 kcal/mol, reaction energy 20.1 kcal/mol)
- hydrazine → CC(O)(NN)OC(=O)CS (barrier 33.0 kcal/mol, reaction energy -10.2 kcal/mol)
- 1,3-butadiene → CC1(OC(=O)CS)CC=CCO1 (barrier 32.7 kcal/mol, reaction energy -17.9 kcal/mol)